Calculated reaction path (gas phase, electronic energies; from a machine-learned potential, ±2 kJ/mol)

C=NC(=C)ONC → C=N.C=NC(C)=O

Reactant (Å):
C -1.87 -1.27 0.90
N -1.70 -0.01 0.98
C -0.40 0.50 0.84
C -0.16 1.79 1.06
O 0.65 -0.35 0.55
N 0.53 -0.77 -0.84
C 1.47 0.05 -1.60
H -2.88 -1.65 1.02
H -1.06 -1.98 0.74
H 0.84 2.18 0.97
H -0.97 2.44 1.36
H 0.89 -1.71 -0.79
H 1.50 -0.35 -2.62
H 1.10 1.07 -1.64
H 2.48 0.04 -1.18

Transition state (Å), 93 kJ/mol above it:
C -2.03 -1.11 0.53
N -1.72 0.10 0.79
C -0.32 0.33 0.99
C 0.13 1.62 0.78
O 0.49 -0.62 1.17
N 1.05 -1.19 -0.68
C 1.19 -0.00 -1.40
H -3.07 -1.34 0.36
H -1.28 -1.90 0.46
H 1.16 1.85 0.98
H -0.58 2.42 0.58
H 1.91 -1.39 -0.18
H 0.60 -0.01 -2.31
H 0.69 0.85 -0.78
H 2.21 0.35 -1.56

Product (Å), at -175 kJ/mol:
C -2.00 -0.91 0.59
N -1.57 -0.09 1.47
C -0.23 0.34 1.40
C -0.07 1.76 0.95
O 0.69 -0.38 1.73
N 0.90 -0.87 -1.29
C 1.72 -0.89 -2.26
H -3.02 -1.26 0.67
H -1.38 -1.26 -0.23
H 0.96 2.07 1.09
H -0.75 2.41 1.50
H 1.38 -0.97 -0.39
H 1.34 -0.79 -3.27
H -0.33 1.82 -0.11
H 2.80 -1.01 -2.14

Bond lengths, start to saddle to product (Å; atoms in order): O5–N6 1.46, 2.02, 3.07; C7–H14 1.09, 1.17, 4.02; C4–H14 3.07, 1.83, 1.09


C/N=N\Cc1ccc(Cl)cc1 → C=NN1CC12C=CC(Cl)=CC2

Reactant (Å):
C -1.46 -0.92 2.43
N -0.14 -0.40 2.85
N 0.85 -0.55 2.12
C 0.73 -1.26 0.81
C 0.52 -0.25 -0.29
C 1.41 0.81 -0.45
C 1.23 1.74 -1.46
C 0.14 1.62 -2.32
Cl -0.09 2.77 -3.58
C -0.77 0.57 -2.17
C -0.57 -0.35 -1.15
H -1.46 -2.01 2.44
H -2.18 -0.56 3.15
H -1.73 -0.57 1.43
H -0.07 -2.01 0.80
H 1.68 -1.76 0.68
H 2.26 0.90 0.22
H 1.92 2.56 -1.59
H -1.60 0.49 -2.85
H -1.27 -1.17 -1.04

Transition state (Å), 243 kJ/mol above it:
C -1.59 -0.79 1.94
N -0.56 -0.09 2.38
N 0.67 -0.33 2.00
C 0.94 -1.39 1.00
C 0.65 -0.43 -0.08
C 1.61 0.54 -0.46
C 1.30 1.53 -1.35
C -0.01 1.61 -1.90
Cl -0.34 2.89 -3.02
C -0.97 0.71 -1.59
C -0.70 -0.35 -0.61
H -1.52 -1.77 1.47
H -2.55 -0.52 2.37
H -1.39 -0.20 0.36
H 0.30 -2.27 1.02
H 1.98 -1.67 1.09
H 2.60 0.48 -0.02
H 2.04 2.26 -1.64
H -1.95 0.78 -2.04
H -1.11 -1.33 -0.91

Product (Å), at +153 kJ/mol:
C -1.32 -0.92 2.84
N -1.00 -0.12 1.90
N 0.30 -0.27 1.42
C 0.66 -1.54 0.79
C 0.44 -0.34 -0.05
C 1.60 0.43 -0.56
C 1.42 1.44 -1.42
C 0.08 1.79 -1.87
Cl -0.08 3.28 -2.74
C -0.98 1.01 -1.63
C -0.80 -0.30 -0.93
H -0.66 -1.70 3.20
H -2.29 -0.79 3.29
H -1.67 -0.53 -0.33
H -0.12 -2.30 0.76
H 1.66 -1.91 0.99
H 2.58 0.19 -0.18
H 2.25 2.04 -1.77
H -1.96 1.29 -1.98
H -0.71 -1.09 -1.69

Bond lengths, start to saddle to product (Å; atoms in order): C1–H14 1.09, 1.69, 3.21; N3–C5 2.44, 2.08, 1.48; C11–H14 2.84, 1.20, 1.09


CC(C)CC(N)C#N → CC(C)CC=N.[C-]#[NH+]

Reactant (Å):
C -1.54 -0.89 -0.03
N -1.05 -1.82 0.97
C -1.39 -1.41 -1.41
N -1.25 -1.85 -2.48
C -0.88 0.48 0.07
C 0.64 0.49 -0.15
C 1.41 0.36 1.16
C 1.06 1.77 -0.86
H -2.61 -0.77 0.14
H -1.57 -2.69 0.93
H -0.08 -2.07 0.78
H -1.36 1.12 -0.67
H -1.12 0.89 1.06
H 0.90 -0.35 -0.80
H 1.24 1.24 1.78
H 1.09 -0.51 1.74
H 2.48 0.28 0.98
H 0.79 2.65 -0.26
H 0.56 1.86 -1.83
H 2.13 1.80 -1.03

Transition state (Å), 217 kJ/mol above it:
C -1.58 -0.72 0.52
N -1.00 -1.86 0.61
C -1.74 -1.36 -2.11
N -0.63 -1.73 -2.21
C -0.89 0.54 0.18
C 0.60 0.46 -0.09
C 1.40 0.27 1.20
C 1.04 1.73 -0.80
H -2.63 -0.70 0.76
H -1.55 -2.70 0.72
H -0.09 -1.98 0.18
H -1.43 0.89 -0.71
H -1.12 1.25 0.98
H 0.77 -0.37 -0.78
H 1.28 1.14 1.86
H 1.10 -0.61 1.76
H 2.46 0.18 0.98
H 0.82 2.62 -0.20
H 0.53 1.83 -1.76
H 2.11 1.72 -1.00

Product (Å), at +107 kJ/mol:
C -1.32 -0.86 0.91
N -1.63 -1.87 0.19
C -0.72 -1.43 -3.66
N -1.06 -1.65 -2.56
C -0.87 0.42 0.28
C 0.66 0.48 0.13
C 1.37 0.40 1.48
C 1.05 1.74 -0.62
H -1.35 -0.92 2.00
H -1.89 -2.67 0.75
H -1.34 -1.81 -1.58
H -1.33 0.51 -0.70
H -1.19 1.26 0.89
H 0.96 -0.39 -0.47
H 1.06 1.24 2.11
H 1.15 -0.52 2.01
H 2.45 0.47 1.35
H 0.75 2.63 -0.06
H 0.57 1.78 -1.60
H 2.13 1.79 -0.77

Changing bonds at start, saddle and product (Å; atoms numbered as listed): C1–C3 1.48, 2.71, 4.64; N2–H11 1.01, 1.01, 1.79; N4–H11 3.47, 2.46, 1.03